Computed reactant, transition state and product (gas phase, no zero-point energy; machine-learned potential, ±0.6 kcal/mol)

CCC1=C(CF)CN1 → C=C(CF)C(=N)CC (ring opening)

Start (Å)
C -1.01 1.33 1.82
C 0.23 0.51 1.45
C -0.01 -0.33 0.25
C 0.54 -0.49 -0.98
C 1.74 0.01 -1.66
F 1.41 0.84 -2.73
C -0.52 -1.53 -1.30
N -0.99 -1.36 0.12
H -1.28 2.01 1.01
H -0.82 1.93 2.71
H -1.86 0.69 2.02
H 0.49 -0.14 2.28
H 1.08 1.17 1.26
H 2.36 0.59 -0.97
H 2.34 -0.80 -2.07
H -0.17 -2.54 -1.49
H -1.26 -1.24 -2.03
H -1.95 -1.06 0.22

Saddle point (Å), 30.2 kcal/mol above the start
C -1.14 1.42 1.57
C 0.13 0.59 1.38
C -0.04 -0.45 0.32
C 0.52 -0.56 -0.94
C 1.85 -0.17 -1.45
F 1.76 0.79 -2.47
C -0.42 -1.42 -1.58
N -0.89 -1.51 0.40
H -1.42 1.91 0.63
H -0.98 2.19 2.32
H -1.97 0.80 1.89
H 0.40 0.11 2.32
H 0.96 1.24 1.10
H 2.46 0.27 -0.66
H 2.38 -1.02 -1.88
H -0.11 -2.24 -2.23
H -1.44 -1.09 -1.72
H -1.74 -1.30 0.92

Product (Å), -15.2 kcal/mol from the start
C -0.91 1.69 0.83
C 0.04 0.59 1.32
C -0.21 -0.71 0.60
C 0.30 -0.85 -0.80
C 1.58 -0.17 -1.18
F 1.40 1.21 -1.31
C -0.36 -1.59 -1.69
N -0.87 -1.69 1.09
H -0.80 1.84 -0.24
H -0.70 2.63 1.33
H -1.95 1.41 1.03
H -0.10 0.43 2.39
H 1.07 0.92 1.17
H 2.35 -0.32 -0.43
H 1.93 -0.55 -2.14
H 0.01 -1.71 -2.70
H -1.28 -2.09 -1.41
H -1.18 -1.46 2.04

Changing bonds at start, saddle and product (Å; atoms numbered as listed): C7–N8 1.50, 2.03, 2.83